Isomers by computed energy, kcal/mol (gas phase, electronic energies; best shapes found; ±0.7 kcal/mol)

isomer,energy
C[C@]1(N)O[C@](O)(CF)OC1=S,0.0
CC([NH3+])(OC(=O)CF)C([O-])=S,9.2
CC(N)(O)C(=S)OC(=O)CF,11.7

isomer,energy
CC(O)(F)N1CNCS1,0.0
CC1(F)SCNCN1O,29.9
C=NCN(O)C(C)(F)S,49.6
CNCSC(C)(F)N=O,56.0